Loss of hydrogen cyanide, calculated (gas phase, no zero-point energy; products apart; closed-shell steps only)

(barrier, reaction energy; kJ/mol)
CC/C(C)=N\OC=N | C#N.CC/C(C)=[NH+]\[O-] | 134 ± 2 | 88 ± 2
C/C=C(/C)C(C)(F)C=N | C#N.CC/C(C)=C(\C)F | 426 ± 9 | 28 ± 3
C/C=C(/C)C(C)(F)C=N | C#N.C/C=C(/C)C(C)F | 412 ± 3 | 34 ± 3
C=NCC(F)=C=CCl | C#N.C=C(F)/C=C\Cl | 165 ± 2 | -72 ± 2
N#CC1CCCC(N)=N1 | C#N.NC1=CCCC=N1 | 251 ± 3 | 141 ± 3
C=NNC(C=O)(CCl)C(N)N | C#N.NC(N)C(N)(C=O)CCl | 274 ± 3 | -49 ± 3
N=CC#CC([SiH3])(C=N)N=O | C#N.N=CC#C/C([SiH3])=[NH+]\[O-] | 192 ± 3 | -10 ± 3
N=CC#CC([SiH3])(C=N)N=O | C#N.N=CC=C=C([SiH3])N=O | 154 ± 3 | 20 ± 3
C=C/C=C/N(C=N)C(=C)C | C#N.C=C/C=C/N=C(C)C | 198 ± 3 | 36 ± 3